Isomers, calculated energies in kcal/mol (gas phase, electronic energies; best shapes found; machine-learned potential, ±0.6 kcal/mol)

isomer,energy
N#CC1=CC=C(F)CC1,0.0
N#CC1=CCC(F)=CC1,0.5
N#CC1C=CC(F)=CC1,6.2
CC1(C#N)C=CC(F)=C1,9.4
N#C[C@@]12CC=C(F)[C@@H]1C2,15.8
C=C/C(F)=C\C(=C)C#N,22.2